Reactions found by calculation (gas phase, no zero-point energy; products apart; closed-shell steps only; machine-learned potential, ±0.03 eV)

CO[CH2:1]C/[C:2](C)=[CH:3]\Cl>>CO[C@H:1]1C[C@:2]1(C)[CH2:3]Cl
broken C1–H4; formed C1–C2, C3–H4
ΔE = +0.27 eV; activation energy 3.30 eV

C/C([CH2:4][CH2:3][O:2][CH3:1])=[CH:5]/Cl>>CC(=[CH2:4])[CH:5](Cl)[CH3:1].[O:2]=[CH2:3]
broken C1–O2, C3–C4; formed C1–C5
ΔE = +0.36 eV; activation energy 3.90 eV


NOC/C(=C\[CH2:1][CH2:2][F:3])ON>>NOC/C(=C\[CH:1]=[CH2:2])ON.[FH:3]
broken C1–H4, C2–F3; formed F3–H4
ΔE = +0.40 eV; activation energy 2.76 eV


CC1=C2CSCN=[C:1]2[O:2][NH:3]C1>>CC1=C2CSCN=[C:1]2[NH+:3]([O-:2])C1
broken C1–O2; formed C1–N3
ΔE = +0.81 eV; activation energy 1.92 eV

CC1=C2C[S:1][CH2:2]N=[C:3]2ONC1>>CC1=C2C[S:1][C:3]2(N=[CH2:2])ONC1
broken S1–C2; formed S1–C3
ΔE = +1.13 eV; activation energy 2.22 eV

C[C:1]1=C2CS[CH2:2]N=C2ONC1>>C[CH:1]1CNOC2=C1CS[CH:2]=N2
broken C2–H3; formed C1–H3
ΔE = 0.00 eV; activation energy 3.04 eV